Isomers, calculated energies in kcal/mol (electronic energies, gas phase; best shapes found)

C=CC1SP1C  0.0
C=CP(C)C=S  17.9 ± 0.4
C/P=C/CC=S  21.8 ± 0.4

O=C(O)[C@H]1CO[C@@H](F)N1  0.0
C=C(NC(O)F)C(=O)O  2.0 ± 0.6
O=C(O)C(CO)/N=C\F  12.3 ± 0.6
OC(O)=C1COC(F)N1  24.4 ± 0.6

CC(C=C=S)CS  0.0
CC1(CS)C=C1S  27.0 ± 0.5
C/C(=C/[C]S)CS  35.2 ± 0.5

CC1C=C(C(O)=S)C1  0.0
CC(C=O)CC=C=S  4.9 ± 0.6
CC(C=O)CC#CS  17.2 ± 0.6
C[C@H]1CC(=C=S)[C@@H]1O  17.3 ± 0.6
CC(C=[OH+])CC#C[S-]  63.6 ± 2.1